Calculated reactions (gas phase, electronic energies; relative to separate molecules; machine-learned potential, ±9 kJ/mol)

C1[C:2]2=[C:3]3[CH:4]=N[C:5]123.CC1C=C[NH:1]O1 → C1[C:2]#[C:3][CH2:4][N+]#[C:5]1.CC1C=C[N-:1]O1 (exchange): broken N1–H6, C2–C5, C3–C5; formed H6–C4; Ea = 120 kJ/mol